Calculated barriers (gas phase, electronic energies; relative to the pair in contact; ±0.6 kcal/mol)

reactant: N#Cc1ccccn1.[F-]
product: N#CC1=CC(F)C=C[N-]1
barrier: 8.2 kcal/mol

reactant: N#Cc1ccccn1.[F-]
product: N#C[C-]1N=CC=CC1F
barrier: 11.1 kcal/mol

reactant: N#Cc1ccccn1.[F-]
product: F.N#C/[C-]=C/C=C\C#N
barrier: 59.4 kcal/mol

---

reactant: [F-].[SiH3]c1ccccn1
product: FC1C=C[N-]C([SiH3])=C1
barrier: 10.3 kcal/mol

reactant: [F-].[SiH3]c1ccccn1
product: F.N#C/C=C\C=[C-]\[SiH3]
barrier: 66.6 kcal/mol

reactant: [F-].[SiH3]c1ccccn1
product: C=C1C=NC([SiH3])=C1.[F-]
barrier: 106.8 kcal/mol

---

reactant: [O-]O.c1ccncc1
product: OOC1C=CC=C[N-]1
barrier: 9.9 kcal/mol

reactant: [O-]O.c1ccncc1
product: OOC1C=CC=N[CH-]1
barrier: 10.5 kcal/mol

reactant: [O-]O.c1ccncc1
product: [O-]OC1CC=CC=N1
barrier: 60.7 kcal/mol